Computed barriers and reaction energies (gas phase, electronic energies; machine-learned potential, ±0.04 eV)

COCCOP(O)(OP(=O)(O)[OH:2])=[O:1]>>COCCO[P+](O)(OP(=O)(O)[O-:2])[OH:1]
broken O2-H3; formed O1-H3
energy change 0.42 eV, barrier 0.46 eV